Loss of methanol, calculated barrier and reaction energy (electronic energies, gas phase; products apart; closed-shell steps only; machine-learned potential)

(barrier, reaction energy; kJ/mol)
C=NCC(P)(CO)[SiH2]C>>C=NCC(=P)[SiH2]C.CO  331 ± 3  +98 ± 3
COCC1=C(O)NC1C>>C=C1C(=O)NC1C.CO  124 ± 3  -46 ± 3
CCP(C)[C@H](C)[C@](N)(O)OC>>CCP(C)C(C)C(N)=O.CO  149 ± 3  -7 ± 3
COC(O)=C=C(Cl)OC>>CO.COC(=O)C#CCl  118 ± 3  +8 ± 3
C=C(SCC)C(=N)CO>>C=C(C#N)SCC.CO  417 ± 9  +57 ± 3
COC=C=C(S)C(C)C>>C#CC(=S)C(C)C.CO  187 ± 3  +71 ± 3